Calculated reactions (electronic energies, gas phase; relative to separate molecules; closed-shell steps only; machine-learned potential)

C[C@@H]1O[C@@](C)(N)[O:1][C@@H:2]1[NH2:3] → C[C@H](O[C@@](C)(N)[OH:1])[CH:2]=[NH:3] (rearrangement): broken O1–C2, N3–H4; formed O1–H4; barrier 193 ± 3 kJ/mol

C[C@H]1[C@@H](N)O[C@:2](C)([NH2:3])[O:1]1 → C[C@@H]([C@@H](N)O[C:2](C)=[NH:3])[OH:1] (rearrangement): broken O1–C2, N3–H4; formed O1–H4; barrier 196 ± 3 kJ/mol

C[C@@H]1O[C@@:1](C)([NH2:2])[O:3][C@@H]1N → C[C@H](O[C:1](C)=[NH:2])[C@@H](N)[OH:3] (rearrangement): broken C1–O3, N2–H4; formed O3–H4; barrier 230 ± 3 kJ/mol

C[C@@H]1O[C@:1](N)([CH3:2])[O:3][C@@H]1N → C[C@H](O[C:1](N)=[CH2:2])[C@@H](N)[OH:3] (rearrangement): broken C1–O3, C2–H4; formed O3–H4; barrier 251 ± 3 kJ/mol

C[C@]1(N)O[C@H](N)[C@H:2]([CH3:1])[O:3]1 → C[C@](N)(O[C@H](N)[CH:2]=[CH2:1])[OH:3] (rearrangement): broken C1–H4, C2–O3; formed O3–H4; barrier 288 ± 3 kJ/mol

* * *

CC[C@](C)(O)[C@@H:1](CO)[CH2:2][NH2:3] → CCC(C)(O)[C:1](CO)=[CH2:2].[NH3:3] (loss of ammonia): broken C1–H4, C2–N3; formed N3–H4; barrier 284 ± 3 kJ/mol

CC[C@](C)(O)[C@H:1](CN)[CH2:2][OH:3] → CCC(C)(O)[C:1](CN)=[CH2:2].[OH2:3] (loss of water): broken C1–H4, C2–O3; formed O3–H4; barrier 306 ± 3 kJ/mol

CC[C@:1]([C@H](CN)CO)([CH3:2])[OH:3] → CC[C:1](C(CN)CO)=[CH2:2].[OH2:3] (loss of water): broken C1–O3, C2–H4; formed O3–H4; barrier 310 ± 3 kJ/mol

CC[C@:1]([C@H](CN)CO)([CH3:2])[OH:3] → CC[C:1](C(CN)CO)=[O:3].[CH4:2] (loss of methane): broken C1–C2, O3–H4; formed C2–H4; barrier 373 ± 3 kJ/mol

CC[C@](C)(O)[C@H:1](CN)[CH2:2][OH:3] → CCC(C)(O)[CH2:1]CN.[CH2:2]=[O:3] (loss of formaldehyde): broken C1–C2, O3–H4; formed C1–H4; barrier 392 ± 3 kJ/mol

* * *

CCC/[CH:1]=C/[O:2][CH2:3][CH3:4] → CCC[CH2:1]C=[O:2].[CH2:3]=[CH2:4] (loss of ethylene): broken O2–C3, C4–H5; formed C1–H5; barrier 212 ± 1 kJ/mol

CCO/[CH:4]=C/[CH2:3][CH2:2][CH3:1] → CCO[CH2:4]C=[CH2:3].[CH2:1]=[CH2:2] (loss of ethylene): broken C1–H5, C2–C3; formed C4–H5; barrier 277 ± 2 kJ/mol

CCC/C=[CH:1]/[O:2][CH2:3]C → CCCC=[CH2:1].C[CH:3]=[O:2] (loss of acetaldehyde): broken C1–O2, C3–H4; formed C1–H4; barrier 426 ± 2 kJ/mol

CCO/[CH:3]=[CH:2]/CC[CH3:1] → CCO[CH:3]1[CH2:1]CC[CH2:2]1 (rearrangement): broken C1–H4; formed C1–C3, C2–H4; barrier 443 ± 2 kJ/mol

* * *

C/C=[C:1]1/C(=C(/C)[SiH3:3])CC[CH2:2]1 → CC=[C:1]=C(CC[CH3:2])C(C)=[SiH2:3] (rearrangement): broken C1–C2, Si3–H4; formed C2–H4; barrier 411 ± 9 kJ/mol

* * *

CN(C)[NH:1]C#N.N/[C:2](CO)=[CH:3]/F → CN(C)[N:1](C#N)[C@@H:3](F)[C@@H:2](N)CO (addition): broken N1–H4; formed N1–C3, H4–C2; barrier 250 ± 4 kJ/mol

* * *

C[C:2](C)(C(CCl)=[CH2:1])[NH:3][CH3:4] → C[C:2](C)=C(CCl)[CH3:1].[NH:3]=[CH2:4] (fragmentation): broken C2–N3, C4–H5; formed C1–H5; barrier 231 ± 3 kJ/mol

CC(C)([C:2](CCl)=[CH2:1])[NH:3]C → CC1(C)[C:2](CCl)([CH3:1])[N:3]1C (rearrangement): broken N3–H4; formed C1–H4, C2–N3; barrier 315 ± 3 kJ/mol

C=[C:1](CCl)[C:2](C)(C)[NH:3]C → C=[CH:1]CCl.C[C:2](C)=[N:3]C (fragmentation): broken C1–C2, N3–H4; formed C1–H4; barrier 341 ± 3 kJ/mol

C=C(CCl)[C:1](C)([CH3:2])[NH:3]C → C=C(CCl)/[C:1](C)=[N:3]/C.[CH4:2] (loss of methane): broken C1–C2, N3–H4; formed C2–H4; barrier 426 ± 3 kJ/mol